Easiest reactions found, calculated (gas phase, no zero-point energy; reactants and products apart; closed-shell steps only; from a machine-learned potential)

Reactant: C/C(O)=C(\C)CCBr
Product: C=C(C)C(C)=O.CBr
Reaction energy: +10.8 ± 0.6 kcal/mol
Barrier: 61.5 ± 0.6 kcal/mol

Reactant: C/C(O)=C(\C)CCBr
Product: CC(=O)C(C)CCBr
Reaction energy: -10.3 ± 0.6 kcal/mol
Barrier: 62.4 ± 0.6 kcal/mol

Reactant: C/C(O)=C(\C)CCBr
Product: C=C[C@H](C)[C@@](C)(O)Br
Reaction energy: -1.0 ± 0.6 kcal/mol
Barrier: 72.6 ± 0.6 kcal/mol

Reactant: C/C(O)=C(\C)CCBr
Product: C=C=C(C)CCBr.O
Reaction energy: +28.3 ± 0.6 kcal/mol
Barrier: 81.7 ± 0.6 kcal/mol

Reactant: CCCNS.[O-]C1=C=[NH+]NN1
Product: CC(CNS)C1=C(O)NNN1
Reaction energy: -33.0 ± 0.8 kcal/mol
Barrier: 74.0 ± 0.8 kcal/mol

Reactant: COC1(O)NP1C
Product: COC(=O)NPC
Reaction energy: -39.6 ± 0.5 kcal/mol
Barrier: 24.4 ± 0.5 kcal/mol

Reactant: COC1(O)NP1C
Product: COC(=O)P(C)N
Reaction energy: -34.9 ± 0.5 kcal/mol
Barrier: 27.4 ± 0.5 kcal/mol

Reactant: COC1(O)NP1C
Product: CO/C(O)=[NH+]\[P-]C
Reaction energy: +19.4 ± 0.5 kcal/mol
Barrier: 34.1 ± 0.5 kcal/mol

Reactant: COC1(O)NP1C
Product: CO.CP1NC1=O
Reaction energy: +13.2 ± 0.5 kcal/mol
Barrier: 45.4 ± 0.5 kcal/mol

Reactant: COC1(O)NP1C
Product: CO.CP1N=C1O
Reaction energy: +19.7 ± 0.5 kcal/mol
Barrier: 59.5 ± 0.5 kcal/mol

Reactant: COC1(O)NP1C
Product: COC1=NP1C.O
Reaction energy: +14.4 ± 0.5 kcal/mol
Barrier: 61.0 ± 0.5 kcal/mol

Reactant: BNC(N)OC.CCOC1=NC1
Product: BN(NC(=C)OCC)C(N)OC
Reaction energy: -14.6 ± 0.8 kcal/mol
Barrier: 57.4 ± 0.9 kcal/mol

Reactant: BNC(N)OC.CCOC1=NC1
Product: BN(/C(=N\C)OCC)C(N)OC
Reaction energy: -38.7 ± 0.8 kcal/mol
Barrier: 78.0 ± 0.8 kcal/mol

Reactant: C=C1COC1C(C)(O)O
Product: CC(=O)O.CC1=COC1
Reaction energy: +2.7 ± 0.4 kcal/mol
Barrier: 46.4 ± 0.4 kcal/mol

Reactant: C=C1COC1C(C)(O)O
Product: C=C1COC1C(C)=O.O
Reaction energy: +10.4 ± 0.4 kcal/mol
Barrier: 46.7 ± 0.4 kcal/mol

Reactant: C=C1COC1C(C)(O)O
Product: C=C1CO/C1=C(/C)O.O
Reaction energy: +15.5 ± 0.4 kcal/mol
Barrier: 68.7 ± 0.4 kcal/mol

Reactant: C=C1COC1C(C)(O)O
Product: C[C@]1(O)O[C@]2(C)CO[C@H]12
Reaction energy: +4.4 ± 0.4 kcal/mol
Barrier: 70.0 ± 0.4 kcal/mol

Reactant: C=C1COC1C(C)(O)O
Product: C=C=CC(C)(O)O.C=O
Reaction energy: +23.7 ± 0.4 kcal/mol
Barrier: 74.2 ± 0.4 kcal/mol

Reactant: C=C1COC1C(C)(O)O
Product: C=C=C.CC(O)(O)C=O
Reaction energy: +17.5 ± 0.4 kcal/mol
Barrier: 76.7 ± 0.4 kcal/mol

Reactant: CCC=C=N.S=c1nc[nH]nc1Br
Product: CCCC#N.Sc1ncnnc1Br
Reaction energy: -29.4 ± 0.9 kcal/mol
Barrier: 16.9 ± 1.0 kcal/mol

Reactant: CCC=C=N.S=c1nc[nH]nc1Br
Product: CC[C@H](C#N)S[C@H]1N=CNN=C1Br
Reaction energy: -34.8 ± 0.9 kcal/mol
Barrier: 17.1 ± 1.0 kcal/mol

Reactant: CCC=C=N.S=c1nc[nH]nc1Br
Product: C/C=C/C(=N)C1NN=C(Br)C(=S)N1
Reaction energy: -23.9 ± 0.9 kcal/mol
Barrier: 37.5 ± 0.9 kcal/mol

Reactant: CCC=C=N.S=c1nc[nH]nc1Br
Product: C/C=C/C=N.Sc1ncnnc1Br
Reaction energy: -11.9 ± 0.9 kcal/mol
Barrier: 48.9 ± 1.1 kcal/mol